Isomers by computed energy, kcal/mol (gas phase, electronic energies; best shapes found; from a machine-learned potential, ±0.6 kcal/mol)

CC(=O)/N=C(\Br)C=N < N=CC1(Br)N=CCO1 < N=CC(Br)/N=C\C=O < N=C/C(Br)=N/C1CO1 < N/C=C(Br)/N=C1\CO1 < N=C=C(Br)NC1CO1
0.0, 9.9, 23.5, 33.1, 35.5, 52.4